Calculated reactions (gas phase, electronic energies; products apart; closed-shell steps only; ±0.3 kcal/mol)

CC[CH:1]1[CH2:2][O:3][C:4]1(C)C → CC[CH:1]=[C:4](C)C.[CH2:2]=[O:3] (retro-[2+2] cycloaddition): broken C1-C2, O3-C4; barrier 60.2 kcal/mol, reaction energy +14.4 kcal/mol

CCC1C[O:1][C:2]1(C)[CH3:3] → CCC(C[OH:1])[C:2](C)=[CH2:3] (rearrangement): broken O1-C2, C3-H4; formed O1-H4; barrier 60.8 kcal/mol, reaction energy -4.3 kcal/mol

CC[CH:1]1[CH2:2][O:3][C:4]1(C)C → CC[CH:1]=[CH2:2].C[C:4](C)=[O:3] (retro-[2+2] cycloaddition): broken C1-C4, C2-O3; barrier 65.9 kcal/mol, reaction energy +3.1 kcal/mol

CC[CH:1]1C[O:2]C1(C)C → CC[C-:1]1C[OH+:2]C1(C)C (hydrogen shift): broken C1-H3; formed O2-H3; barrier 92.0 kcal/mol, reaction energy +88.7 kcal/mol